Computed barriers and reaction energies (electronic energies, gas phase; reactants and products apart; closed-shell steps only; from a machine-learned potential)

CC1=C2[N:1](C(=S)O1)[CH:2]2N=O → Cc1oc([S-])[n:1]c1[CH:2]=[N+]=O (ring opening): broken N1–C2; activation energy 14 ± 2 kcal/mol   reaction energy -45 ± 2 kcal/mol

CC1=C2C(N=O)N2[C:2](=S)[O:1]1 → C/C(=C1/C(N=O)N1[C:2]#[S+])[O-:1] (ring opening): broken O1–C2; activation energy 18 ± 1 kcal/mol   reaction energy 17 ± 1 kcal/mol

S=C1OC([CH3:1])=[C:2]2C([N:3]=[O:4])N12 → S=C1OC(=[CH2:1])[C@:2]23[C@H](N12)[N:3]3[OH:4] (rearrangement): broken C1–H5; formed C2–N3, O4–H5; activation energy 61 ± 1 kcal/mol   reaction energy 18 ± 1 kcal/mol

---

CC1(C)[CH2:1][C:2]1(C)C[OH:3] → CC(C)([CH3:1])[C:2]1(C)C[O:3]1 (rearrangement): broken C1–C2, O3–H4; formed C1–H4, C2–O3; activation energy 68 ± 1 kcal/mol   reaction energy 1 ± 1 kcal/mol

C[C:1]1(C)C[C:2]1(C)C[OH:3] → C[CH:1](C)C[C:2]1(C)C[O:3]1 (rearrangement): broken C1–C2, O3–H4; formed C1–H4, C2–O3; activation energy 68 ± 1 kcal/mol   reaction energy 3 ± 1 kcal/mol

CC1(C)[CH2:1][C:2]1(C)[CH2:3]O → CC(C)([CH3:1])/[C:2](C)=[CH:3]/O (rearrangement): broken C1–C2, C3–H4; formed C1–H4; activation energy 71 ± 2 kcal/mol   reaction energy -10 ± 1 kcal/mol

---

C1SC1C[CH:2]=[CH2:1].FC1C[NH:4]C1=[O:3] → F[C@H]1C[N:4]=C1[O:3][C@@H:2](C[C@@H]1CS1)[CH3:1] (addition): broken N4–H5; formed C1–H5, C2–O3; activation energy 41 ± 1 kcal/mol   reaction energy -5 ± 1 kcal/mol

C1SC1C[CH:2]=[CH2:1].FC1C[NH:4]C1=[O:3] → F[C@H]1C[N:4]=C1[O:3][CH2:1][CH2:2]C[C@@H]1CS1 (addition): broken N4–H5; formed C1–O3, C2–H5; activation energy 46 ± 1 kcal/mol   reaction energy -2 ± 1 kcal/mol

C1SC1C[CH:2]=[CH2:1].F[CH:4]1CNC1=[O:3] → F[C:4]1=C([O:3][CH2:1][CH2:2]CC2CS2)NC1 (addition): broken C4–H5; formed C1–O3, C2–H5; activation energy 59 ± 1 kcal/mol   reaction energy 19 ± 1 kcal/mol

---

FC1(F)[CH2:2][CH:3]1Br.FC1=N[NH:1]CO1 → FC1=N[N:1]([CH2:2]C(F)(F)[CH2:3]Br)CO1 (two become one): broken N1–H4, C2–C3; formed N1–C2, H4–C3; activation energy 61 ± 1 kcal/mol   reaction energy -41 ± 1 kcal/mol

FC1(F)C[CH:3]1Br.F[C:1]1=[N:2]NCO1 → FC1(F)C[C@:3]1(Br)[C@@:1]1(F)OCN[NH:2]1 (addition): broken C3–H4; formed C1–C3, N2–H4; activation energy 65 ± 1 kcal/mol   reaction energy -23 ± 1 kcal/mol

---

N=C(Cl)[CH:1]1N[CH2:2]1 → N=C(Cl)[CH-:1][NH+]=[CH2:2] (ring opening): broken C1–C2; activation energy 41 ± 1 kcal/mol   reaction energy 9 ± 1 kcal/mol

C1NC1[C:2](=[NH:1])[Cl:3] → C1NC1[C:2]#[N:1].[ClH:3] (loss of hydrogen chloride): broken N1–H4, C2–Cl3; formed Cl3–H4; activation energy 45 ± 1 kcal/mol   reaction energy 8 ± 1 kcal/mol

N=C(Cl)[CH:1]1[CH2:2][NH:3]1 → N=C(Cl)/[CH:1]=[N:3]/[CH3:2] (rearrangement): broken C1–C2, N3–H4; formed C2–H4; activation energy 70 ± 1 kcal/mol   reaction energy -9 ± 1 kcal/mol

ClC(=[NH:1])[CH:2]1CN1 → Cl/C([NH2:1])=[C:2]1/CN1 ([1,3] hydrogen shift): broken C2–H3; formed N1–H3; activation energy 74 ± 1 kcal/mol   reaction energy 22 ± 1 kcal/mol

ClC(=[NH:1])[CH:2]1[CH2:3][NH:4]1 → Cl/C([NH2:1])=[CH:2]/[CH:3]=[NH:4] (rearrangement): broken C2–N4, C3–H5; formed N1–H5; activation energy 75 ± 2 kcal/mol   reaction energy -11 ± 1 kcal/mol

N=[C:1]([Cl:2])[CH:3]1N[CH2:4]1 → N=[C:1]1[CH:3]([Cl:2])N[CH2:4]1 (rearrangement): broken C1–Cl2, C3–C4; formed C1–C4, Cl2–C3; activation energy 76 ± 1 kcal/mol   reaction energy 4 ± 1 kcal/mol

---

CC(=[CH2:1])[NH:2][NH:3]C(O)=[CH2:4] → CC([CH2:1][CH2:4]C(O)=[NH:3])=[NH:2] ([3,3] sigmatropic shift): broken N2–N3; formed C1–C4; activation energy 26 ± 1 kcal/mol   reaction energy -41 ± 1 kcal/mol

C=C(NN[C:2](C)=[CH2:1])[OH:3] → C=C1NN[C:2](C)([CH3:1])[O:3]1 (rearrangement): broken O3–H4; formed C1–H4, C2–O3; activation energy 32 ± 1 kcal/mol   reaction energy -13 ± 1 kcal/mol